Calculated reactions, lowest barriers found (electronic energies, gas phase; reactants and products apart; closed-shell steps only)

reaction, reaction energy, barrier (kcal/mol)
C1OCC2=C1S2.C1SP2OC12 >> C1OCC2=C1SCC1OP1S2  -86.6 ± 0.8  9.4 ± 2.2
C1OCC2=C1S2.C1SP2OC12 >> C1OCC2=C1OC1CSP1S2  -93.1 ± 0.8  11.5 ± 2.2
C1OCC2=C1S2.C1SP2OC12 >> C1OCC2=C1SP213OC1CS3  -61.7 ± 0.8  11.6 ± 2.1
C1OCC2=C1S2.C1SP2OC12 >> C1S[P-][O+]2[C@H]1[C@@]13COC[C@@]21S3  -11.5 ± 1.0  31.5 ± 1.1
BrC1=C[C@H]2C[C@@H]12.N=C(F)CCO >> OC/C=C(\F)N[C@]1(Br)C[C@H]2C[C@H]21  -25.1 ± 0.8  34.3 ± 0.9
CC(C)(N)OC(C)(N)CO >> CC(=N)CO.CC(C)(N)O  8.1 ± 0.7  38.8 ± 0.7
CC(C)(N)OC(C)(N)CO >> CC(C)=N.CC(N)(O)CO  7.6 ± 0.7  40.9 ± 0.7
CC(C)(N)OC(C)(N)CO >> C=C(N)CO.CC(C)(N)O  13.8 ± 0.7  42.7 ± 0.7
CC(C)(N)OC(C)(N)CO >> C=C(C)OC(C)(N)CO.N  16.6 ± 0.7  79.5 ± 0.7
C=C(CC)C(F)(CCl)ONC >> CC/C(C)=C(/F)CCl.CN=O  23.9 ± 0.8  47.9 ± 0.8
C=C(CC)C(F)(CCl)ONC >> C=C(CC)C(O)(F)CCl.C=N  -19.4 ± 0.8  56.3 ± 0.8
CC[C@@]1(F)[C@@H](Cl)[C@H]1O >> CC/C(F)=C\C=O.Cl  -7.9 ± 0.6  33.4 ± 0.6
CC[C@@]1(F)[C@@H](Cl)[C@H]1O >> C/C=C1/[C@H](O)[C@@H]1Cl.F  22.2 ± 0.6  69.5 ± 0.6
CC[C@@]1(F)[C@@H](Cl)[C@H]1O >> CCC1=C(Cl)C1O.F  28.9 ± 0.6  74.5 ± 0.6
CC[C@@]1(F)[C@@H](Cl)[C@H]1O >> CCC1=C(O)C1Cl.F  24.7 ± 0.6  76.8 ± 0.6
CC1(C)NC(C=O)O1 >> CC(C)=N.O=CC=O  5.2 ± 0.6  33.9 ± 0.6
CC1(C)NC(C=O)O1 >> CC(C)=O.N=CC=O  -1.1 ± 0.6  48.2 ± 0.6
CC1(C)NC(C=O)O1 >> CC1(C)N/C(=C\O)O1  7.0 ± 0.6  76.3 ± 0.6
CSC1OBC(O)=NS1 >> CSC1OBC(=O)NS1  -2.0 ± 0.6  38.8 ± 0.6
CSC1OBC(O)=NS1 >> CSC(OBO)[S+]1[C-]=N1  12.7 ± 0.6  50.5 ± 0.7
CSC1OBC(O)=NS1 >> O/C=N/SC1OBCS1  -1.8 ± 0.6  54.3 ± 0.6
CSC1OBC(O)=NS1 >> CSC(=S)OBC(=N)O  -3.8 ± 0.6  62.5 ± 2.1
CSC1OBC(O)=NS1 >> COB/C(O)=N\SC=S  11.8 ± 0.6  79.2 ± 0.6
CSC1OBC(O)=NS1 >> CSC1=[SH]#[N+]C(O)=[BH-]O1  50.7 ± 0.6  80.8 ± 0.7
C#CN(C)SC.C=CC1NC1=C >> C=CC1N=C1CC(=C)N(C)SC  -51.8 ± 0.8  27.8 ± 0.8
C#CN(C)SC.C=CC1NC1=C >> C=CC1C(=C)N1C[C]N(C)SC  -5.3 ± 0.8  43.8 ± 0.8